Loss of carbon monoxide, calculated reaction energy and barrier (electronic energies, gas phase; products apart; closed-shell steps only)

reaction energy, barrier in kJ/mol
- N/C=C\OB(N)C(=O)F → N/C=C\OB(N)F.[C-]#[O+]: -109 ± 3, 90 ± 3
- O=CO/C(Cl)=C\F → O=C(Cl)CF.[C-]#[O+]: -66 ± 2, 167 ± 2
- N=CCC(=O)C(=O)F → N=CCC(=O)F.[C-]#[O+]: -12 ± 2, 192 ± 2
- O=CO/C(Cl)=C\F → O/C(Cl)=C\F.[C-]#[O+]: 14 ± 2, 228 ± 2
- CC#CC(=N)C=O → CC#C[C]N.[C-]#[O+]: 133 ± 2, 236 ± 2
- CC(O)C(=O)C=O → CC(O)[C]O.[C-]#[O+]: 208 ± 1, 268 ± 1